Calculated reaction energies (electronic energies, gas phase; products apart; ±2 kJ/mol)

**COC(=C=N)C=O**
  COC1=COC1=N   reaction energy 41 kJ/mol
  CO/C(C#N)=C/O   reaction energy -81 kJ/mol
  COC(=C=O)C#N.[H][H]   reaction energy 79 kJ/mol
  COc1cnoc1   reaction energy -10 kJ/mol
**C=COC(/C=C/CC)CC(C)=O**
  CCC(/C=C/CC(C)=O)CC=O   reaction energy -64 kJ/mol
  C=COC(/C=C/CC)/C=C(\C)O   reaction energy 49 kJ/mol
  C=CO.CCC=C=CCC(C)=O   reaction energy 116 kJ/mol
  C=COC(=C)/C=C/CC.CC=O   reaction energy 102 kJ/mol
  C=C.CC/C=C/C(=O)CC(C)=O   reaction energy 16 kJ/mol
**C=COC(C=C)OC**
  CO/C=C/CCC=O   reaction energy -71 kJ/mol
  CO/C=C\CCC=O   reaction energy -66 kJ/mol
  C/C=C/OC.C=C=O   reaction energy 17 kJ/mol
  C=CO/C=C/C.C=O   reaction energy 48 kJ/mol
  C=C=COC.CC=O   reaction energy 86 kJ/mol
  COC1=CCCCO1   reaction energy -106 kJ/mol
  C=CC=O.CCC=O   reaction energy -57 kJ/mol
  C=C=COC=C.CO   reaction energy 144 kJ/mol